Easiest reactions found, calculated (electronic energies, gas phase; products apart; closed-shell steps only)

C=CCC(CO)CO

| product | barrier (eV) | reaction energy (eV) | kind |
|---|---|---|---|
| C[C@@H]1C[C@@H](CO)CO1 | 2.41 ± 0.01 | -0.49 ± 0.01 |  |
| C[C@@H]1C[C@H](CO)CO1 | 2.46 ± 0.01 | -0.47 ± 0.01 |  |
| OCC1CCCOC1 | 3.05 ± 0.02 | -0.50 ± 0.01 |  |
| C=CCC(=C)CO.O | 3.15 ± 0.01 | 0.52 ± 0.01 | loss of water |
| OC[C@@H]1CC[C@H](O)C1 | 4.00 ± 0.09 | -0.75 ± 0.01 |  |
| OC[C@@H]1CC[C@@H](O)C1 | 4.01 ± 0.09 | -0.74 ± 0.01 |  |
| C=CCCCO.C=O | 4.11 ± 0.01 | 0.90 ± 0.01 | loss of formaldehyde |
| C=CCO.C=CCO | 4.27 ± 0.09 | 1.19 ± 0.01 |  |
| C=CC.O=CCCO | 4.41 ± 0.01 | 0.47 ± 0.01 | loss of propene |
| C[C@@H]1C[C@@H](CO)[C@H]1O | 4.47 ± 0.01 | -0.08 ± 0.01 |  |

* * *

CC(S)CO

| product | barrier (eV) | reaction energy (eV) | kind |
|---|---|---|---|
| CC1CS1.O | 2.63 ± 0.02 | 0.44 ± 0.02 | loss of water |
| C=CCO.S | 3.04 ± 0.02 | 1.08 ± 0.02 | loss of hydrogen sulfide |
| C=C(C)S.O | 3.14 ± 0.02 | 0.51 ± 0.02 | loss of water |
| CC(O)CS | 3.18 ± 0.02 | -0.09 ± 0.02 |  |
| C/C=C/O.S | 3.24 ± 0.02 | 0.84 ± 0.02 | loss of hydrogen sulfide |
| CC1CO1.S | 3.33 ± 0.02 | 1.43 ± 0.02 | loss of hydrogen sulfide |
| CC=S.CO | 3.61 ± 0.02 | 1.16 ± 0.02 | loss of methanol |
| CC(S)C=O.[H][H] | 4.02 ± 0.02 | 1.13 ± 0.02 | loss of hydrogen |
| C=O.CCS | 4.11 ± 0.02 | 0.95 ± 0.02 | loss of formaldehyde |

* * *

CC(CO)N(C)C

| product | barrier (eV) | reaction energy (eV) | kind |
|---|---|---|---|
| C=CCO.CNC | 2.97 ± 0.02 | 1.06 ± 0.02 | loss of dimethylamine |
| C=C(C)N(C)C.O | 3.29 ± 0.02 | 0.34 ± 0.02 | loss of water |

* * *

OC[C@@H](CCl)C[C@H]1CO1

| product | barrier (eV) | reaction energy (eV) | kind |
|---|---|---|---|
| O=CCCC(CO)CCl | 2.62 ± 0.09 | -0.88 ± 0.03 |  |
| CC(=O)CC(CO)CCl | 2.67 ± 0.09 | -1.28 ± 0.03 |  |
| C=C(CO)CC1CO1.Cl | 2.70 ± 0.03 | 0.84 ± 0.03 | loss of hydrogen chloride |
| OC/C=C\C(CO)CCl | 2.78 ± 0.03 | -0.39 ± 0.03 |  |
| C=C(CCl)CC1CO1.O | 3.19 ± 0.03 | 0.49 ± 0.03 | loss of water |
| C=O.ClCCCC1CO1 | 4.15 ± 0.03 | 0.86 ± 0.03 | loss of formaldehyde |